Calculated reaction energies (gas phase, no zero-point energy; reactants and products apart; closed-shell steps only; from a machine-learned potential, ±3 kJ/mol)

OCC1=CS/C(=C(\[NH2:1])[OH:2])CO1 → OCC1=CS/C(=C(\[NH3+:1])[O-:2])CO1 ([1,3] hydrogen shift): broken O2–H3; formed N1–H3; reaction energy 75 kJ/mol

OCC1=CS/C(=[C:2](\[NH2:1])[OH:3])CO1 → OCC1=CSC(=[C:2]=[NH:1])CO1.[OH2:3] (loss of water): broken N1–H4, C2–O3; formed O3–H4; reaction energy 112 kJ/mol

N/[C:1](O)=[C:2]1/COC([CH2:3]O)=[CH:4]S1 → N[C@@H:1](O)[C@:2]12CO/C(=[CH:3]\O)[C@H:4]1S2 (rearrangement): broken C3–H5; formed C1–H5, C2–C4; reaction energy 2 kJ/mol

* * *

F/[CH:3]=C/C=[O:2].NCN(C=S)[PH2:1] → NCN(C=S)[PH:1][O:2]/C=C\[CH2:3]F (addition): broken P1–H4; formed P1–O2, H4–C3; reaction energy -112 kJ/mol

* * *

O=C=C1[C@@H]([SH:3])[C:2](=[CH2:1])O[C@@H]1O → O=C=C1[C@@H]2[C@:2]([CH3:1])(O[C@@H]1O)[S:3]2 (rearrangement): broken S3–H4; formed C1–H4, C2–S3; reaction energy -23 kJ/mol

O=[C:4]=C1[C@@H](S)C(=[CH2:1])[O:2][C@@H:3]1O → O=[C:4]1/C(=[CH:3]\O)C(S)C(=[O:2])[CH2:1]1 ([3,3] sigmatropic shift): broken O2–C3; formed C1–C4; reaction energy -138 kJ/mol

C=C1[C@H](S)C(=C=O)[C@@H:2]([OH:3])[O:1]1 → C=C(C(S)C(=C=O)[CH:2]=[O:3])[OH:1] (rearrangement): broken O1–C2, O3–H4; formed O1–H4; reaction energy -15 kJ/mol

C=C1O[C@H:1]([OH:2])[C:3](=C=O)[C@H]1S → C=C(O[CH:1]=[O:2])C(S)[CH:3]=C=O (rearrangement): broken C1–C3, O2–H4; formed C3–H4; reaction energy -4 kJ/mol

* * *

C=C1CC(=O)[O:3][CH:2](C)[BH:1]1 → C=C1CC(=O)[O:3][B:1]1[CH2:2]C (rearrangement): broken B1–H4, C2–O3; formed B1–O3, C2–H4; reaction energy -204 kJ/mol

C=C1B[CH:1]([CH3:2])[O:3]C(=[O:4])C1 → C=C(B[CH:1]=[CH2:2])CC(=[O:3])[OH:4] (rearrangement): broken C1–O3, C2–H5; formed O4–H5; reaction energy 8 kJ/mol

C=C1B[CH:1](C)[O:2][C:3](=O)C1 → C=C(B[C:1](C)=[O:2])C[CH:3]=O (rearrangement): broken C1–H4, O2–C3; formed C3–H4; reaction energy 79 kJ/mol

C=C1BC(C)OC(=[O:1])[CH2:2]1 → C=C1BC(C)OC([OH:1])=[CH:2]1 ([1,3] hydrogen shift): broken C2–H3; formed O1–H3; reaction energy 48 kJ/mol

C=C1BC(C)[O:1][C:2](=O)[CH2:3]1 → C=C(BC(C)[OH:1])[CH:3]=[C:2]=O (rearrangement): broken O1–C2, C3–H4; formed O1–H4; reaction energy 120 kJ/mol

* * *

C[C@@H]1C[C@H]([OH:1])O1.ONC[C:3](Cl)=[CH2:2] → C[C@@H]1C[C@H]([O:1][C@:3](Cl)(CNO)[CH3:2])O1 (addition): broken O1–H4; formed O1–C3, H4–C2; reaction energy -94 kJ/mol

C[C@@H]1C[C@H]([OH:1])O1.ONC[C:3](Cl)=[CH2:2] → C[C@@H]1C[C@H]([O:1][CH2:2][C@H:3](Cl)CNO)O1 (addition): broken O1–H4; formed O1–C2, H4–C3; reaction energy -71 kJ/mol

* * *

O=C=[C:1]=C1[C@H](F)[C@H:3]([OH:4])[NH:2]1 → O=C=[CH:1]C(C(F)[CH:3]=[O:4])=[NH:2] (rearrangement): broken N2–C3, O4–H5; formed C1–H5; reaction energy -79 kJ/mol

O=C=C=[C:1]1[NH:2][C@H:3](O)[C@@H:4]1F → O/[CH:3]=[CH:4]\F.O=C=C=[C:1]=[NH:2] (retro-[2+2] cycloaddition): broken C1–C4, N2–C3; reaction energy 65 kJ/mol

O=C=[C:1]=C1N[C@H:2]([OH:3])[C@@H:4]1F → O=C=[CH:1]/C(N[CH:2]=[O:3])=[CH:4]\F (rearrangement): broken C2–C4, O3–H5; formed C1–H5; reaction energy -102 kJ/mol

O=C=[C:1]=C1[C@@H](F)[C@@H](O)[NH:2]1 → O=C=[CH:1]C1=[N:2][C@H](O)[C@@H]1F ([1,3] hydrogen shift): broken N2–H3; formed C1–H3; reaction energy -29 kJ/mol

O=C=C=C1[C@@H](F)[C@@H:2]([OH:3])[NH:1]1 → O=C=C=C1C(F)[CH:2]=[N:1]1.[OH2:3] (loss of water): broken N1–H4, C2–O3; formed O3–H4; reaction energy 126 kJ/mol